Calculated reactions (gas phase, electronic energies; closed-shell steps only; from a machine-learned potential, ±0.7 kcal/mol)

Reactant: BC(=C=C)CC1=CC1
Product: BC1(C=C)CC12C=C2
Barrier: 40 kcal/mol

Reactant: BC(=C=C)CC1=CC1
Product: BC1(C#C)CC12CC2
Barrier: 51 kcal/mol


Reactant: COCCN(C=O)Cc1ccc(Cl)cc1
Product: C=C1C=CC(Cl)=CC1.COCCN=C=O
Barrier: 87 kcal/mol


Reactant: C=C=CC(O)C(N)=C=C
Product: C=C[C@@H]1C(=C)C(=N)[C@@H]1O
Barrier: 52 kcal/mol

Reactant: C=C=CC(O)C(N)=C=C
Product: C=C=C.C=C=C(N)C=O
Barrier: 77 kcal/mol


Reactant: CCC(OC)O/C=C(/N)Br
Product: Br.CCC(OC)OC=C=N
Barrier: 43 kcal/mol

Reactant: CCC(OC)O/C=C(/N)Br
Product: C/C=C/OC.NC(Br)C=O
Barrier: 47 kcal/mol

Reactant: CCC(OC)O/C=C(/N)Br
Product: CCC(OC)OCC(=N)Br
Barrier: 61 kcal/mol